Calculated reactions, lowest barriers found (electronic energies, gas phase; reactants and products apart; closed-shell steps only; from a machine-learned potential)

Reactions of CC(C)N(C)CC#N

| product | barrier (kcal/mol) | reaction energy (kcal/mol) | kind |
|---|---|---|---|
| C=C=N.CN=C(C)C | 67.6 ± 0.6 | 34.4 ± 0.6 |  |
| C=C=N.C=NC(C)C | 69.0 ± 0.6 | 37.5 ± 0.6 |  |
| C=CC.CNCC#N | 75.6 ± 0.6 | 20.9 ± 0.6 | loss of propene |
| CC(C)N1C[C]NC1 | 77.3 ± 0.6 | 35.9 ± 0.6 |  |
| CC1CC(=N)CN1C | 93.9 ± 0.7 | -2.6 ± 0.6 |  |
| CC(C)N1CC(=N)C1 | 104.7 ± 0.6 | 17.9 ± 0.6 |  |
| CCCN(C)CC#N | 110.4 ± 0.6 | 0.8 ± 0.6 |  |

Reactions of C[C@H]1C[C@H]1PN(C)O

| product | barrier (kcal/mol) | reaction energy (kcal/mol) | kind |
|---|---|---|---|
| C/N=P\[C@@H]1C[C@@H]1C.O | 50.1 ± 0.6 | -25.1 ± 0.6 | loss of water |
| CCC/C=P/N(C)O | 61.1 ± 2.1 | -9.1 ± 0.6 |  |
| CC(C)/C=P/N(C)O | 66.7 ± 2.1 | -9.9 ± 0.6 |  |

Reactions of CC(C)=C1O/C1=C/CN

| product | barrier (kcal/mol) | reaction energy (kcal/mol) | kind |
|---|---|---|---|
| CC(C)=C1C(=O)C1CN | 28.9 ± 2.1 | -10.7 ± 0.6 | [1,3] shift of a group |
| CC(C)=C1O/C1=[C-]/C[NH3+] | 66.0 ± 0.6 | 62.5 ± 0.6 | [1,3] hydrogen shift |

Reactions of C=NCCN.OB1C=CCO1

| product | barrier (kcal/mol) | reaction energy (kcal/mol) | kind |
|---|---|---|---|
| NC/C=N/CC1COB(O)C1 | 31.5 ± 0.8 | -23.9 ± 0.8 | addition |
| NC/C=N/CC1CCOB1O | 32.1 ± 0.8 | -24.9 ± 0.8 | addition |
| NCCNCC1C=COB1O | 33.2 ± 0.8 | -15.9 ± 0.8 | addition |
| C=NCCNC1CCOB1O | 56.6 ± 0.8 | -10.4 ± 0.8 | addition |
| NCC/N=C/C1CCOB1O | 90.8 ± 0.8 | -26.2 ± 0.8 | addition |

Reactions of CN(C)NC=N

| product | barrier (kcal/mol) | reaction energy (kcal/mol) | kind |
|---|---|---|---|
| CN(C)/N=C/N | 44.6 ± 0.4 | -2.8 ± 0.4 | [1,3] hydrogen shift |
| C=NC.N=CN | 48.4 ± 0.4 | -5.5 ± 0.4 |  |
| C[NH+](C)N[C-]=N | 60.2 ± 0.4 | 59.3 ± 0.5 | [1,3] hydrogen shift |
| C[N-]N/C=[NH+]/C | 70.8 ± 2.0 | 23.1 ± 0.4 | [1,4] shift of a group |
| CNCNC=N | 81.0 ± 0.4 | -23.6 ± 0.4 |  |

Reactions of CC(C)CC#CC1(S)CCC1

| product | barrier (kcal/mol) | reaction energy (kcal/mol) | kind |
|---|---|---|---|
| CCCC(=S)C#CCC(C)C | 67.8 ± 0.8 | -10.4 ± 0.8 |  |

Reactions of N=NC1(N)OCC1=O

| product | barrier (kcal/mol) | reaction energy (kcal/mol) | kind |
|---|---|---|---|
| N#N.NC1=C(O)CO1 | 15.5 ± 0.6 | -32.9 ± 0.6 | loss of nitrogen |
| N#N.[NH2+]=C=C([O-])CO | 19.9 ± 0.6 | -30.0 ± 0.6 | loss of nitrogen |
| N#[N+]/C(N)=C(/[O-])CO | 30.9 ± 2.1 | -15.1 ± 0.6 |  |
| N/N=C(/N)C(=O)C=O | 49.6 ± 0.6 | -21.8 ± 0.6 |  |
| C=O.N=N[C]N.[C-]#[O+] | 53.7 ± 0.6 | 41.6 ± 0.6 |  |
| N=NC(=N)C(=O)CO | 58.4 ± 0.6 | -6.7 ± 0.6 |  |

Reactions of C=C1[C@H]([SiH3])C[C@]1(O)CF

| product | barrier (kcal/mol) | reaction energy (kcal/mol) | kind |
|---|---|---|---|
| C[C@@]12O[C@]1(CF)C[C@H]2[SiH3] | 65.8 ± 0.6 | 10.0 ± 0.6 |  |
| C=C1[C@H]([SiH2]F)C[C@@]1(C)O | 71.4 ± 0.6 | -53.6 ± 0.6 |  |
| C=C1C(CF)=CC1[SiH3].O | 74.3 ± 0.6 | 17.4 ± 0.6 | loss of water |
| C=C1/C(=C/F)CC1[SiH3].O | 77.9 ± 0.7 | 15.2 ± 0.6 | loss of water |